Computed activation energies (gas phase, no zero-point energy; closed-shell steps only; machine-learned potential)

Reactions of CC(C)(C)[C@H](C=O)/C=C\[C@H]1CO1
* CC(C)(C)/C(C=O)=C\C=C/CO, Ea = 54 ± 1 kcal/mol
* CC(C)(C)C(C=O)C/C=C\C=O, Ea = 54 ± 2 kcal/mol

Reactions of Nc1ccc(/C=C/C(Br)C=O)cc1
* Nc1ccc(C2CC(Br)=CO2)cc1, Ea = 60 ± 1 kcal/mol
* N=C1C=CC(/C=C/C(Br)C=O)=CC1, Ea = 82 ± 1 kcal/mol

Reactions of CC(=O)C(C=O)/C=C\Br
* C/C(O)=C(C=O)\C=C/Br, Ea = 58 ± 1 kcal/mol
* CC(=O)C(/C=C\Br)=C\O, Ea = 58 ± 1 kcal/mol
* C=C=O.O=C/C=C/CBr, Ea = 64 ± 1 kcal/mol
* C=C=O.O=C/C=C\CBr, Ea = 67 ± 1 kcal/mol
* C=C1O[C@H](O)[C@@H]1/C=C\Br, Ea = 68 ± 1 kcal/mol
* C=C(O)C(C=O)/C=C\Br, Ea = 73 ± 1 kcal/mol

Reactions of C=CC(C=O)[Si](C)(C)C
* C=CC=C=O.C[SiH](C)C, Ea = 55 ± 1 kcal/mol
* C/C=C\C=O.C=[Si](C)C, Ea = 60 ± 1 kcal/mol
* C[Si](C)(C)C1=CCOC1, Ea = 69 ± 2 kcal/mol
* C#C.C[Si](C)(C)/C=C\O, Ea = 73 ± 1 kcal/mol

Reactions of C=CCC(C=O)/C=C/C(=O)O
* C=CCC(/C=C\C=O)C(=O)O, Ea = 33 ± 1 kcal/mol
* O=C(O)/C=C/C1=COCCC1, Ea = 55 ± 1 kcal/mol
* C=CCC(/C=C/C(=O)O)=C\O, Ea = 67 ± 1 kcal/mol
* C=CC[C@H](C=O)C[C@H]1OC1=O, Ea = 75 ± 1 kcal/mol
* C=CCC(C=O)C=C=C=O.O, Ea = 85 ± 1 kcal/mol

Reactions of CC(=O)/C=C/CC=O
* CC1=CC(CC=O)O1, Ea = 51 ± 1 kcal/mol
* C=C/C=C(/C)OC=O, Ea = 63 ± 1 kcal/mol
* CC(=O)/C=C/C=C/O, Ea = 64 ± 1 kcal/mol
* C=C(O)/C=C/CC=O, Ea = 68 ± 1 kcal/mol

Reactions of C=CC(C=O)CC(=O)O
* C=CC1=COC(O)(O)C1, Ea = 47 ± 1 kcal/mol
* C=C[C@H]1CC(=O)O[C@H]1O, Ea = 51 ± 1 kcal/mol
* C=C(O)OC/C=C\C=O, Ea = 60 ± 1 kcal/mol
* C[C@H]1OC(=O)C[C@H]1C=O, Ea = 61 ± 1 kcal/mol
* O=CC1CCOC(=O)C1, Ea = 67 ± 1 kcal/mol
* C=C/C(=C/O)CC(=O)O, Ea = 70 ± 1 kcal/mol
* C=CC(C)C=O.O=C=O, Ea = 80 ± 1 kcal/mol

Reactions of CC(=O)O/C=C\CC=O
* CC=O.O=C/C=C/C=O, Ea = 64 ± 1 kcal/mol
* CC=O.O=C/C=C\C=O, Ea = 68 ± 1 kcal/mol
* CC(=O)OC1C=CCO1, Ea = 70 ± 1 kcal/mol